Easiest reactions found, calculated (gas phase, electronic energies; reactants and products apart; machine-learned potential)

From C=CC(C)(OCCO)[SiH2]CN

| product | reaction energy (eV) | barrier (eV) |
|---|---|---|
| C/C=C(/C)[SiH2]CN.O=CCO | -0.12 ± 0.03 | 1.74 ± 0.03 |
| C/C=C(\C)[SiH2]CN.O=CCO | -0.14 ± 0.03 | 1.88 ± 0.03 |
| CC1(OCCO)CCNC[SiH2]1 | -0.77 ± 0.03 | 2.09 ± 0.03 |
| C=CC(C)(OCCO)[SiH-]C[NH3+] | +1.67 ± 0.04 | 2.45 ± 0.03 |

* * *

From C#CCSN.OC(O)(O)CS

| product | reaction energy (eV) | barrier (eV) |
|---|---|---|
| C=C(CSN)OC(O)(O)CS | -1.34 ± 0.03 | 2.29 ± 0.03 |
| NSC/C=C/SCC(O)(O)O | -1.58 ± 0.03 | 2.39 ± 0.03 |
| C=C(CSN)SCC(O)(O)O | -1.54 ± 0.03 | 2.75 ± 0.09 |

* * *

From C/C=C(/C/C(Cl)=C/F)C(=O)Cl

| product | reaction energy (eV) | barrier (eV) |
|---|---|---|
| C=C/C(C/C(Cl)=C/F)=C(\O)Cl | +0.65 ± 0.03 | 1.68 ± 0.03 |
| C=CC(=C=O)C/C(Cl)=C/F.Cl | +1.16 ± 0.03 | 2.03 ± 0.03 |
| C=C(Cl)C(F)OC(Cl)=C=CC | +1.69 ± 0.03 | 2.92 ± 0.03 |

* * *

From C=C1COCC1(N)O

| product | reaction energy (eV) | barrier (eV) |
|---|---|---|
| C=C1COCC1=O.N | +0.32 ± 0.02 | 1.71 ± 0.02 |
| C=C1COCC1=N.O | +0.50 ± 0.02 | 2.39 ± 0.02 |
| C[C@]12COC[C@@]1(N)O2 | +0.23 ± 0.02 | 2.85 ± 0.02 |
| C=CCOCC(N)=O | -0.38 ± 0.02 | 3.00 ± 0.02 |
| C=C(C)C(N)(O)C=O | -0.22 ± 0.02 | 3.25 ± 0.09 |
| C=CCOCC(=N)O | +0.15 ± 0.03 | 3.57 ± 0.02 |
| C=C(COC)C(=N)O | +0.09 ± 0.02 | 4.21 ± 0.03 |